Computed reactions, easiest found (gas phase, no zero-point energy; products apart; closed-shell steps only; ±3 kJ/mol)

reactant: C=C/C=N\C1CCC1
product: C1=C\N=C\CCCC/1
barrier: 194 kJ/mol
reaction energy: -43 kJ/mol

reactant: C=C/C=N\C1CCC1
product: C=C=C/N=C/CCC
barrier: 267 kJ/mol
reaction energy: 28 kJ/mol

reactant: C=C/C=N\C1CCC1
product: C=C[C]NC1CCC1
barrier: 338 kJ/mol
reaction energy: 133 kJ/mol


reactant: O=C(F)C1=NCCCCO1
product: C=CCCNC(=O)C(=O)F
barrier: 236 kJ/mol
reaction energy: -40 kJ/mol

reactant: O=C(F)C1=NCCCCO1
product: C=CCC/N=C(\O)C(=O)F
barrier: 285 kJ/mol
reaction energy: 36 kJ/mol

reactant: O=C(F)C1=NCCCCO1
product: CCC/C=N\C(=O)C(=O)F
barrier: 293 kJ/mol
reaction energy: -5 kJ/mol

reactant: O=C(F)C1=NCCCCO1
product: O=CCCC/N=C/C(=O)F
barrier: 332 kJ/mol
reaction energy: 19 kJ/mol

reactant: O=C(F)C1=NCCCCO1
product: O/C(F)=C1/N=CCCCO1
barrier: 383 kJ/mol
reaction energy: 100 kJ/mol

reactant: O=C(F)C1=NCCCCO1
product: O/C(F)=C1/OCCC2CN12
barrier: 410 kJ/mol
reaction energy: 174 kJ/mol


reactant: C#CCC/N=C(/[O-])O
product: [CH-]=C(O)CCN=C=O
barrier: 169 kJ/mol
reaction energy: 104 kJ/mol


reactant: C=NC(CN)(CN)NO
product: NCC1(NO)CNCN1
barrier: 200 kJ/mol
reaction energy: -47 kJ/mol

reactant: C=NC(CN)(CN)NO
product: C/N=C(/CN)NO.C=N
barrier: 213 kJ/mol
reaction energy: 76 kJ/mol

reactant: C=NC(CN)(CN)NO
product: NCC1(CN)NCON1
barrier: 236 kJ/mol
reaction energy: -57 kJ/mol